Isomers, calculated energies in kcal/mol (gas phase, no zero-point energy; best shapes found; machine-learned potential)

NSCN1SC=NCS1 < NSCNS/C=N\C=S < SN1CSN/C=N\CS1 < NSC/N=S1/CN=CS1 < NSC/N=S1/C=NCS1
0.0, 0.3 ± 0.6, 3.0 ± 0.6, 6.6 ± 0.6, 16.0 ± 0.6

COC(=O)BNC(P)C=N < COC12[BH2-][NH+]1C(P)C=NO2 < COC1=[BH-][NH+]1C(P)CN=O
0.0, 82.1 ± 0.7, 131.8 ± 0.8

N[C@]12C[C@H](CSC1=O)C2 < N[C@]12C[C@H](COC1=S)C2 < C=CCOC(=S)C(=C)N < [NH2+]=C1C[C@@H]2CO[C@@]1([S-])C2 < NC1=C2OCC(CS2)C1
0.0, 15.6 ± 0.7, 24.9 ± 0.7, 26.6 ± 0.7, 42.8 ± 0.7

C=C(SC)C(=O)NPO < C=C(SC)/C(O)=N\PO < [CH-]=C([SH+]C)C(=O)NPO
0.0, 17.4 ± 0.6, 88.5 ± 0.7

CC/C=C(C)/C=C(\C)N < CCC=C=CC(C)(C)N ≈ CC/C=C\C1NC1(C)C < CCC=C=[C-]C(C)(C)[NH3+]
0.0, 15.3 ± 0.6, 15.3 ± 0.6, 73.7 ± 0.7

CC1=CC=COC1 < C=C/C=C(/C)C=O < CC1=COCC=C1 < CC1=CC[C@@H]2O[C@H]12 < C[C@@H]1[C@H]2C=CO[C@@H]12
0.0, 1.1 ± 0.3, 1.4 ± 0.3, 10.1 ± 0.3, 13.7 ± 0.3